Computed reactions, easiest found (gas phase, electronic energies; products apart, ions in contact; closed-shell steps only)

Start: CCN(C)OC(C)(C)F
* C=C(C)ON(C)CC.F, Ea = 50.0 ± 0.6 kcal/mol   ΔE +21.1 ± 0.6 kcal/mol  (loss of hydrogen fluoride)
* C=NCC.CC(C)(O)F, Ea = 55.2 ± 0.6 kcal/mol   ΔE -16.5 ± 0.6 kcal/mol
* CN(C)COC(C)(C)F, Ea = 80.9 ± 0.6 kcal/mol   ΔE -22.2 ± 0.6 kcal/mol

Start: C/C=C\C(=O)/N=N/C
* C=NN1C(=O)C1CC, Ea = 58.2 ± 0.6 kcal/mol   ΔE +19.3 ± 0.6 kcal/mol
* C=NNC(=O)/C=C\C, Ea = 63.3 ± 0.6 kcal/mol   ΔE -13.2 ± 0.6 kcal/mol  ([1,3] hydrogen shift)

Start: CC1(F)CSCO1
* C=C1CSCO1.F, Ea = 52.5 ± 0.5 kcal/mol   ΔE +22.9 ± 0.5 kcal/mol  (loss of hydrogen fluoride)
* CC1=CSCO1.F, Ea = 52.6 ± 0.5 kcal/mol   ΔE +19.8 ± 0.5 kcal/mol  (loss of hydrogen fluoride)
* C=C(F)CSCO, Ea = 73.4 ± 0.5 kcal/mol   ΔE +21.6 ± 0.5 kcal/mol
* CC1(CF)OCS1, Ea = 74.9 ± 0.5 kcal/mol   ΔE +26.8 ± 0.5 kcal/mol
* C/C(F)=C\SCO, Ea = 80.8 ± 0.5 kcal/mol   ΔE +19.5 ± 0.5 kcal/mol
* C/C(F)=C/SCO, Ea = 81.8 ± 0.5 kcal/mol   ΔE +19.4 ± 0.5 kcal/mol
* C=S.CCC(=O)F, Ea = 87.0 ± 0.5 kcal/mol   ΔE +17.6 ± 0.5 kcal/mol
* CC(F)CSC=O, Ea = 96.5 ± 2.1 kcal/mol   ΔE +1.9 ± 0.5 kcal/mol

Start: CC1=COC(=O)CC1
* C=C(C)C=O.C=C=O, Ea = 70.6 ± 0.3 kcal/mol   ΔE +41.7 ± 0.3 kcal/mol  (retro-[4+2] cycloaddition)
* CC(C=O)CC=C=O, Ea = 71.2 ± 0.3 kcal/mol   ΔE +24.4 ± 0.3 kcal/mol
* CC1=COC(O)=CC1, Ea = 71.8 ± 0.3 kcal/mol   ΔE +18.3 ± 0.3 kcal/mol  ([1,3] hydrogen shift)
* C/C(C=O)=C/CC=O, Ea = 78.9 ± 0.3 kcal/mol   ΔE +22.5 ± 0.3 kcal/mol
* C=C1CC[C@]2(O)O[C@H]12, Ea = 93.4 ± 0.4 kcal/mol   ΔE +29.9 ± 0.3 kcal/mol

Start: CN1C(F)CCC1(C)C
* CN1C=CCC1(C)C.F, Ea = 34.9 ± 0.6 kcal/mol   ΔE +18.5 ± 0.6 kcal/mol  (loss of hydrogen fluoride)
* C=C(C)CCC(F)NC, Ea = 72.4 ± 0.6 kcal/mol   ΔE +18.4 ± 0.6 kcal/mol
* C[NH+]1C=CCC1(C)C.[F-], Ea = 77.4 ± 0.6 kcal/mol   ΔE +51.5 ± 0.6 kcal/mol  (loss of fluoride)
* C=NC(F)CCC(C)C, Ea = 84.4 ± 2.1 kcal/mol   ΔE +13.9 ± 0.6 kcal/mol
* C=NC(C)(C)CCCF, Ea = 93.1 ± 2.1 kcal/mol   ΔE +19.4 ± 0.6 kcal/mol

Start: C#C[C@H](OC)[C@@H](C)F
* C=C=CC(C)F.C=O, Ea = 48.4 ± 0.6 kcal/mol   ΔE +7.3 ± 0.6 kcal/mol  (loss of formaldehyde)
* C=C=COC.C=CF, Ea = 66.2 ± 0.6 kcal/mol   ΔE +25.7 ± 0.6 kcal/mol

Start: CC1C(S)=C1N=O
* CC1C(=S)/C1=N\O, Ea = 9.8 ± 0.5 kcal/mol   ΔE -18.8 ± 0.5 kcal/mol  ([1,5] hydrogen shift)
* C/C=C(/S)C#[N+][O-], Ea = 17.5 ± 0.5 kcal/mol   ΔE -41.0 ± 0.5 kcal/mol  (ring opening)
* C=CC(S)=C=NO, Ea = 28.2 ± 0.5 kcal/mol   ΔE -30.6 ± 0.5 kcal/mol

Start: CCC(N)(N)CC
* CCC(=N)CC.N, Ea = 57.6 ± 0.5 kcal/mol   ΔE +10.3 ± 0.5 kcal/mol  (loss of ammonia)
* C/C=C(\N)CC.N, Ea = 69.8 ± 0.5 kcal/mol   ΔE +13.7 ± 0.5 kcal/mol  (loss of ammonia)
* C/C=C(/N)CC.N, Ea = 71.1 ± 0.5 kcal/mol   ΔE +15.1 ± 0.5 kcal/mol  (loss of ammonia)
* C[CH-]C(N)([NH3+])CC, Ea = 74.1 ± 0.5 kcal/mol   ΔE +72.9 ± 0.5 kcal/mol  ([1,3] hydrogen shift)
* CC.CCC(=N)N, Ea = 89.8 ± 0.5 kcal/mol   ΔE +8.1 ± 0.5 kcal/mol  (loss of ethane)
* CCC(C)(N)CN, Ea = 112.0 ± 0.5 kcal/mol   ΔE +3.7 ± 0.5 kcal/mol